Computed activation energies (gas phase, no zero-point energy; relative to separate molecules; closed-shell steps only; ±0.6 kcal/mol)

reaction, barrier (kcal/mol)
C1SC2=NNC12.O/C=C(/Cl)CO>>OCC(Cl)(CO)N1NC2=C1SC2  51.4
CC[C@H](NO)[C@H](C)O>>CCC(=N)C(C)O.O  58.0
CSCC(C)(S)CCO>>CS/C=C(/C)CCO.S  64.9
CSCC(C)(S)CCO>>C=C(CCO)CSC.S  68.1
CSCC(C)(S)CCO>>CSC/C(C)=C/CO.S  70.2
CSCC(C)(S)CCO>>CCO.CSCC(C)=S  76.8